Lowest calculated barriers found (electronic energies, gas phase; relative to separate molecules; products apart, ions in contact; closed-shell steps only)

CC(C)(C=S)ON

| product | barrier (kcal/mol) | reaction energy (kcal/mol) |
|---|---|---|
| CC(C)=CS.N=O | 35.1 ± 0.6 | 26.1 ± 2.1 |
| CC(C)=C=S.NO | 73.0 ± 0.5 | 18.6 ± 0.5 |

C=C1[C@H](CF)[C@@]1(C)Cl

| product | barrier (kcal/mol) | reaction energy (kcal/mol) |
|---|---|---|
| C=C1C(=C)C1CF.Cl | 63.2 ± 0.6 | 26.0 ± 0.6 |
| C=C1C(=C)C1(C)Cl.F | 70.0 ± 0.6 | 19.4 ± 0.6 |
| C=CC(C)(Cl)C(=C)F | 70.8 ± 0.6 | -17.9 ± 0.6 |
| C=C/C(CF)=C(/C)Cl | 75.5 ± 0.6 | -19.9 ± 0.6 |

C/N=C\C(=O)OC.[CH2-][S+](C)C

| product | barrier (kcal/mol) | reaction energy (kcal/mol) |
|---|---|---|
| [CH2-][S+](C)CC(NC)C(=O)OC | 12.3 ± 0.8 | -22.3 ± 0.8 |
| C=N/C=C(\[O-])OC.C[S+](C)C | 14.4 ± 0.8 | -4.2 ± 0.8 |
| CO/C([O-])=C/N(C)C[S+](C)C | 24.2 ± 0.8 | -9.7 ± 0.8 |

C[C@]12CC=C[C@H](N1)[C@@]2(O)Cl

| product | barrier (kcal/mol) | reaction energy (kcal/mol) |
|---|---|---|
| C[C@]12CC=C[C@H](N1)C2=O.Cl | 26.6 ± 0.7 | 8.4 ± 0.7 |
| C[C@]12CC=C[C@H]([NH2+]1)[C@@]2([O-])Cl | 28.6 ± 0.7 | 20.3 ± 0.7 |
| C=C1CC=C[C@H](N)[C@@]1(O)Cl | 69.5 ± 0.7 | -13.5 ± 0.7 |
| C[C@]12CC[C@H]3[C@H](N31)[C@@]2(O)Cl | 90.0 ± 0.7 | 4.9 ± 0.7 |

CCC(C)(C)/C=C/O/C=C\Cl

| product | barrier (kcal/mol) | reaction energy (kcal/mol) |
|---|---|---|
| CCC(C)(C)[C@H]1C=[O+][CH-][C@@H]1Cl | 58.4 ± 0.8 | 25.8 ± 0.8 |
| C=C.CC(C)=CCO/C=C\Cl | 62.5 ± 0.8 | 27.3 ± 0.8 |
| CCC(C)(C)C1=COC1CCl | 98.8 ± 0.8 | 2.6 ± 0.8 |

C#CC(C)(F)C1CC1

| product | barrier (kcal/mol) | reaction energy (kcal/mol) |
|---|---|---|
| C#CC(=C)C1CC1.F | 58.4 ± 0.6 | 12.9 ± 0.6 |
| C#C/C(C)=C\CCF | 71.4 ± 0.6 | -9.0 ± 0.6 |
| C1=CC1.C=C=C(C)F | 73.9 ± 0.6 | 54.1 ± 0.6 |
| C#CC(C)(F)C(=C)C | 74.4 ± 2.1 | -6.1 ± 0.6 |
| C#C.C=C(F)C1CC1 | 99.5 ± 0.6 | 25.9 ± 0.6 |